Reactions found by calculation (gas phase, electronic energies; relative to separate molecules; products apart, ions in contact; closed-shell steps only)

C[C@@](S)([C@H]1NS1)[C@H:1]([NH2:2])[OH:3]>>C[C@@](S)([C@H]1NS1)[CH:1]=[O:3].[NH3:2]
broken C1–N2, O3–H4; formed N2–H4
barrier 40.5 ± 0.6 kcal/mol; ΔE = 11.2 ± 0.6 kcal/mol

C[C@](S)([C@H](N)O)[C@H:1]1[NH:2][S:3]1>>C[C@](S)([C@H](N)O)[C:1](=[NH:2])[SH:3]
broken C1–H4, N2–S3; formed S3–H4
barrier 47.0 ± 2.1 kcal/mol; ΔE = -22.2 ± 0.6 kcal/mol

C[C@@](S)([C@H]1NS1)[C@H:1]([NH2:2])[OH:3]>>C[C@@](S)([C@H]1NS1)[CH:1]=[NH:2].[OH2:3]
broken C1–O3, N2–H4; formed O3–H4
barrier 55.9 ± 0.6 kcal/mol; ΔE = 13.5 ± 0.6 kcal/mol

C[C@](S)([C@H](N)O)[C@H:1]1[NH:2][S:3]1>>C[C@](S)([C@H](N)O)/[CH:1]=[N:2]/[SH:3]
broken C1–S3, N2–H4; formed S3–H4
barrier 58.8 ± 0.6 kcal/mol; ΔE = -6.5 ± 0.6 kcal/mol

C[C@@:1](S)([C@H]1NS1)[C@@H:2](O)[NH2:3]>>C[C@@H:1](S)[C@H]1NS1.O[CH:2]=[NH:3]
broken C1–C2, N3–H4; formed C1–H4
barrier 91.7 ± 0.7 kcal/mol; ΔE = 11.9 ± 0.6 kcal/mol

C=C/C([O:1][CH:2](C)[NH2:3])=[C:4](\C)[SiH3]>>C=CC(=[O:1])[CH:4](C)[SiH3].C[CH:2]=[NH:3]
broken O1–C2, N3–H5; formed C4–H5
barrier 33.5 ± 0.7 kcal/mol; ΔE = 6.7 ± 0.7 kcal/mol

C=C/C(=C(\C)[SiH3])[O:1][CH:2](C)[NH2:3]>>C=C/C(=C(\C)[SiH3])[OH:1].C[CH:2]=[NH:3]
broken O1–C2, N3–H4; formed O1–H4
barrier 38.8 ± 0.7 kcal/mol; ΔE = 15.2 ± 0.7 kcal/mol

CC(N)O/C(C=[CH2:1])=C(\[SiH3])[CH3:2]>>CC(N)O/C(=C/[CH3:1])C([SiH3])=[CH2:2]
broken C2–H3; formed C1–H3
barrier 41.2 ± 0.7 kcal/mol; ΔE = 4.3 ± 0.7 kcal/mol

CC(O/C(C=[CH2:1])=[C:3](/C)[SiH3])[NH2:2]>>C[C@@H]1O/C(=C/[CH3:1])[C@:3](C)([SiH3])[NH:2]1
broken N2–H4; formed C1–H4, N2–C3
barrier 80.7 ± 0.8 kcal/mol; ΔE = -8.5 ± 0.7 kcal/mol

C/C([SiH3])=C(/OC(C)[NH2:3])[CH:2]=[CH2:1]>>C/C([SiH3])=C1/O[C@@H](C)[NH:3][C@H:2]1[CH3:1]
broken N3–H4; formed C1–H4, C2–N3
barrier 82.1 ± 0.8 kcal/mol; ΔE = -14.2 ± 0.7 kcal/mol

CCC1=[C:1](C)S[CH2:2]N1N>>CC[C-]1[N+](N)=[CH:2]S[CH:1]1C
broken C2–H3; formed C1–H3
barrier 62.2 ± 0.6 kcal/mol; ΔE = 33.4 ± 0.6 kcal/mol

CCC1=C(C)[S:1][CH2:2][N:3]1[NH2:4]>>CC/C(C(C)=[S:1])=[N:3]/[CH2:2][NH2:4]
broken S1–C2, N3–N4; formed C2–N4
barrier 62.3 ± 0.8 kcal/mol; ΔE = -7.2 ± 0.6 kcal/mol

CCC1=[C:1](C)SCN1[NH2:2]>>CCC1=[N+]([NH-:2])CS[CH:1]1C
broken N2–H3; formed C1–H3
barrier 69.4 ± 0.6 kcal/mol; ΔE = 12.0 ± 0.6 kcal/mol

CC[N:1](C1COC1)[CH2:2][OH:3]>>CC[NH:1]C1COC1.[CH2:2]=[O:3]
broken N1–C2, O3–H4; formed N1–H4
barrier 39.0 ± 0.6 kcal/mol; ΔE = 18.5 ± 0.6 kcal/mol

CCN(CO)[CH:1]1[CH2:2][O:3][CH2:4]1>>CCN(CO)[CH:1]=[CH2:4].[CH2:2]=[O:3]
broken C1–C2, O3–C4
barrier 69.3 ± 0.6 kcal/mol; ΔE = 3.6 ± 0.6 kcal/mol

OC[N:3](C1COC1)[CH2:2][CH3:1]>>OC[NH:3]C1COC1.[CH2:1]=[CH2:2]
broken C1–H4, C2–N3; formed N3–H4
barrier 71.7 ± 0.6 kcal/mol; ΔE = 22.3 ± 0.6 kcal/mol

O/C(Cc1ccc(C(F)(F)F)cc1)=[O+:1]\[CH2:2][OH:3]>>OC(Cc1ccc(C(F)(F)F)cc1)=[OH+:1].[CH2:2]=[O:3]
broken O1–C2, O3–H4; formed O1–H4
barrier 20.6 ± 1.1 kcal/mol; ΔE = 0.0 ± 1.1 kcal/mol

O[CH2:5]/[O+:4]=[C:2](/[CH2:1]c1ccc(C(F)(F)F)cc1)[OH:3]>>FC(F)(F)c1ccc([CH3:1])cc1.[C:2](=[O:3])=[O:4].[OH+]=[CH2:5]
broken C1–C2, O3–H6, O4–C5; formed C1–H6
barrier 73.3 ± 1.1 kcal/mol; ΔE = 28.3 ± 1.1 kcal/mol

OC/[O+:2]=C(\O)[CH2:1]c1ccc(C(F)(F)F)cc1>>OC[OH+:2]/C(O)=[CH:1]/c1ccc(C(F)(F)F)cc1
broken C1–H3; formed O2–H3
barrier 80.1 ± 1.1 kcal/mol; ΔE = 38.6 ± 1.1 kcal/mol

CN/[C:1](C)=C/C(N)=[C:2]=O>>CN[C:1]1(C)C=C(N)[C:2]1=O
formed C1–C2
barrier 21.6 ± 0.6 kcal/mol; ΔE = -8.1 ± 0.6 kcal/mol

CN/C(=C/C(N)=[C:2]=O)[CH3:1]>>CNC(/C=C(/N)[CH:2]=O)=[CH2:1]
broken C1–H3; formed C2–H3
barrier 26.6 ± 0.6 kcal/mol; ΔE = -10.7 ± 0.6 kcal/mol

CN/C(=C/[C:2](=C=O)[NH2:3])[CH3:1]>>CNC(C=[C:2]=C=O)=[CH2:1].[NH3:3]
broken C1–H4, C2–N3; formed N3–H4
barrier 59.0 ± 0.6 kcal/mol; ΔE = 19.8 ± 0.6 kcal/mol

C/[C:2](=C\C(N)=[C:3]=O)N[CH3:1]>>C[C:2]1(/C=C(/N)[CH:3]=O)N[CH2:1]1
broken C1–H4; formed C1–C2, C3–H4
barrier 73.7 ± 0.6 kcal/mol; ΔE = -0.8 ± 0.6 kcal/mol

C[C:2](SCN)=[CH2:1].ClC([C-]1[CH:4]2O[S+:5]12)=[CH2:3]>>C[C@:2]1(SCN)[CH2:1][CH2:3]C(Cl)=C2[C@H:4]1O[S:5]2
broken C4–S5; formed C1–C3, C2–C4
barrier 24.8 ± 0.9 kcal/mol; ΔE = -34.9 ± 0.9 kcal/mol

C[C:2](SCN)=[CH2:1].ClC([C-]1[CH:4]2O[S+:5]12)=[CH2:3]>>C[C@:2]1(SCN)[CH2:1][CH2:3]C(Cl)=C2[C@@H:4]1O[S:5]2
broken C4–S5; formed C1–C3, C2–C4
barrier 25.0 ± 0.9 kcal/mol; ΔE = -38.6 ± 0.9 kcal/mol

CC(SCN)=[CH2:1].ClC([C-]1C2O[S+]12)=[CH2:2]>>C[C-](SCN)[CH2:1][CH2:2]/C(Cl)=C1/C2O[S+]12
formed C1–C2
barrier 27.7 ± 2.2 kcal/mol; ΔE = 20.9 ± 2.2 kcal/mol

C/[C:1](=N/[SiH3])[O:2][C:3](O)(F)[Br:4]>>C/[C:1](=N/[SiH3])[Br:4].O[C:3](F)=[O:2]
broken C1–O2, C3–Br4; formed C1–Br4
barrier 15.4 ± 0.6 kcal/mol; ΔE = -11.3 ± 0.6 kcal/mol